[4+2] cycloaddition: 6 computed examples (gas phase, no zero-point energy; relative to separate molecules)

(reaction energy, barrier; kcal/mol)
C#Cc1ccc(Cl)cc1.C1=CCC=C1 → Clc1ccc(C2=C[C@H]3C=C[C@@H]2C3)cc1: -33.9 ± 1.0, 20.8 ± 1.0
C=C/N=C/CF.C=CC#CCl → FC/C=N/C1CC=C=C(Cl)C1: -23.1 ± 0.8, 24.6 ± 0.8
C#CC1CCC1.C=CC=C → C1=CCC(C2CCC2)=CC1: -58.5 ± 0.4, 25.1 ± 0.4
C#CN.C=CC(=C)OC → COC1=CCC=C(N)C1: -64.7 ± 0.6, 26.6 ± 0.6
C#CF.Oc1ccccc1 → OC1=C[C@H]2C=C[C@@H]1C(F)=C2: -19.6 ± 0.7, 36.5 ± 0.8
C#CC=O.C=CN(C)C → CN(C)C1C=C=COC1: 1.1 ± 0.6, 39.6 ± 0.6